Isomers by computed energy, kcal/mol (gas phase, electronic energies; best shapes found)

NCCc1cccc(Cl)c1  0.0
Cl[C@@H]1C=C[C@H]2NCCC2=C1  26.0 ± 0.7
NC/C=C1\C=CCC(Cl)=C1  26.7 ± 0.7

CCC1=CC(=S)OC(O)C1=N  0.0
CC/C(=C/C(=O)S)C(=N)C=O  5.8 ± 0.8
CCC(=C=C=S)C(=N)C(O)O  34.1 ± 0.8
CCC1=C=C(S)OC(O)C1=N  54.1 ± 0.8

C1#C[SiH2]C=CC1  0.0
C1=CC2=C(C2)[SiH2]1  21.4 ± 0.4
C1=[SiH]C2CC2=C1  23.6 ± 0.4
C1=C2C=C2[SiH2]C1  28.2 ± 0.4
C1=C2CC2=[SiH]C1  35.7 ± 0.4

COC(=O)C[OH+][B-](F)(F)F  0.0
C[O+](CC(=O)O)[B-](F)(F)F  2.1 ± 0.7
C[O+](C=C(O)O)[B-](F)(F)F  25.2 ± 0.7

C=C1C(C)=C[C@@]2(C)C[C@@]12C  0.0
CC1=CC(C)=C2CCC12C  11.0 ± 0.4
CC1=CC(C)(C)C2=C1CC2  19.2 ± 0.4
CC1=C[C@@H](C)[C@]2(C)[C@H]3C[C@]132  28.5 ± 0.4

CN(C)c1cccc(C[N+](=O)[O-])c1  0.0
CN(C)c1cccc(CON=O)c1  3.1 ± 0.9
C=[N+]([O-])Oc1cccc(N(C)C)c1  25.9 ± 0.9

C=C1CN=C(C)CN1C  0.0
C=C1CCC(C)=NN1C  7.2 ± 0.7
C=C1CN(C(=C)C)N1C  44.9 ± 0.6

C#CCc1cccc(C=[N+]=[N-])c1  0.0
C#CCC1=CC=CC2=CN=NC21  17.2 ± 0.8
C#CCC1=CC2=CN=NC2C=C1  18.7 ± 0.8

CO[C@@](C)(O)[C@@H]1[C@H]2[C@H](C)P21  0.0
CO[C@@](C)(O)CC1=P[C@H]1C  8.2 ± 0.7
CO[C@@](C)(O)/C=C1\P[C@H]1C  10.4 ± 0.7
COC(C)(O)C=C=C(C)P  15.6 ± 0.7

CC(/C=C\C(C)(C)C)=[O+]\[B-](F)(F)F  0.0
CC1=CC(C(C)(C)C)[O+]1[B-](F)(F)F  17.3 ± 0.9
CC(C)=C/C=C(/C)[O+](C)[B-](F)(F)F  17.4 ± 0.9